Lowest calculated barriers found (electronic energies, gas phase; reactants and products apart; closed-shell steps only; machine-learned potential)

Reactant: BrC1=NC2(CS2)S1
Product: S=C(Br)/N=C1\CS1
Barrier: 19.3 ± 0.5 kcal/mol
Reaction energy: 1.1 ± 0.5 kcal/mol

Reactant: BrC1=NC2(CS2)S1
Product: N#CBr.S=C1CS1
Barrier: 53.3 ± 2.1 kcal/mol
Reaction energy: 13.5 ± 0.5 kcal/mol

Reactant: CC(N)SN(F)N1C=CC1
Product: C=C/C=N/N(F)SC(C)N
Barrier: 22.9 ± 0.7 kcal/mol
Reaction energy: -18.6 ± 0.7 kcal/mol

Reactant: NN/C([SiH3])=C\Br
Product: N=C=CBr.N[SiH3]
Barrier: 57.3 ± 0.4 kcal/mol
Reaction energy: -5.5 ± 0.4 kcal/mol

Reactant: NN/C([SiH3])=C\Br
Product: Br.NN=C=C[SiH3]
Barrier: 67.7 ± 0.6 kcal/mol
Reaction energy: 20.6 ± 0.5 kcal/mol

Reactant: NN/C([SiH3])=C\Br
Product: Br/C=C1\NN[SiH2]1.[H][H]
Barrier: 70.2 ± 0.4 kcal/mol
Reaction energy: 30.5 ± 0.4 kcal/mol

Reactant: NN/C([SiH3])=C\Br
Product: NN1[SiH2]/C1=C/Br.[H][H]
Barrier: 84.5 ± 0.4 kcal/mol
Reaction energy: 45.6 ± 0.4 kcal/mol

Reactant: CCCC1=NC1=N
Product: CCCC#N.[C-]#[NH+]
Barrier: 19.1 ± 0.5 kcal/mol
Reaction energy: -15.2 ± 0.5 kcal/mol

Reactant: CCCC1=NC1=N
Product: C=C.C=C1NC1=N
Barrier: 60.5 ± 0.5 kcal/mol
Reaction energy: 36.8 ± 0.5 kcal/mol

Reactant: CCCC1=NC1=N
Product: CC/C=C/N=C=N
Barrier: 62.3 ± 0.5 kcal/mol
Reaction energy: -24.5 ± 0.5 kcal/mol

Reactant: CCCC1=NC1=N
Product: NC1=NC12CCC2
Barrier: 73.2 ± 0.5 kcal/mol
Reaction energy: 0.2 ± 0.5 kcal/mol

Reactant: CCCC1=NC1=N
Product: CC/C=C1N=C\1N
Barrier: 79.9 ± 0.5 kcal/mol
Reaction energy: 1.7 ± 0.5 kcal/mol

Reactant: CCCC1=NC1=N
Product: CC/C=C1N=C/1N
Barrier: 82.7 ± 0.5 kcal/mol
Reaction energy: 2.2 ± 0.5 kcal/mol

Reactant: CCCC1=NC1=N
Product: C[C@@H]1C[C@]12N=C2N
Barrier: 82.8 ± 0.5 kcal/mol
Reaction energy: 11.9 ± 0.5 kcal/mol

Reactant: COC1(Cl)CCC1=S
Product: COC1=CCC1=S.Cl
Barrier: 42.0 ± 0.6 kcal/mol
Reaction energy: 16.4 ± 0.6 kcal/mol

Reactant: COC1(Cl)CCC1=S
Product: C=O.SC1=C(Cl)CC1
Barrier: 50.5 ± 0.6 kcal/mol
Reaction energy: 16.4 ± 0.6 kcal/mol

Reactant: COC1(Cl)CCC1=S
Product: COC1(Cl)CC=C1S
Barrier: 56.4 ± 0.6 kcal/mol
Reaction energy: 4.1 ± 0.6 kcal/mol

Reactant: COC1(Cl)CCC1=S
Product: C=C(Cl)OC.C=C=S
Barrier: 56.7 ± 0.6 kcal/mol
Reaction energy: 25.8 ± 0.6 kcal/mol

Reactant: COC1(Cl)CCC1=S
Product: CO.S=C1CC=C1Cl
Barrier: 77.3 ± 0.6 kcal/mol
Reaction energy: 20.9 ± 0.6 kcal/mol

Reactant: CC1=NNCC1.O=C1OC(=O)C1=S
Product: CC1=NN=CC1.O=C=C(S)C(=O)O
Barrier: 11.8 ± 0.9 kcal/mol
Reaction energy: -9.1 ± 0.9 kcal/mol

Reactant: C[C@@H]1N[C@@H](CN)CO1
Product: C/C=N\C(CN)CO
Barrier: 64.6 ± 0.6 kcal/mol
Reaction energy: 10.7 ± 0.6 kcal/mol

Reactant: C[C@@H]1N[C@@H](CN)CO1
Product: C/C=N/C(CN)CO
Barrier: 67.9 ± 0.6 kcal/mol
Reaction energy: 7.3 ± 0.6 kcal/mol

Reactant: C[C@@H]1N[C@@H](CN)CO1
Product: CC(N)OC/C=C/N
Barrier: 75.7 ± 0.6 kcal/mol
Reaction energy: 10.5 ± 0.6 kcal/mol

Reactant: C[C@@H]1N[C@@H](CN)CO1
Product: C=C(CN)NC(C)O
Barrier: 85.6 ± 0.6 kcal/mol
Reaction energy: 1.9 ± 0.6 kcal/mol

Reactant: C[C@@H]1N[C@@H](CN)CO1
Product: C[C@@H]1N[C@@H](C=N)CO1.[H][H]
Barrier: 106.1 ± 0.6 kcal/mol
Reaction energy: 32.0 ± 0.6 kcal/mol

Reactant: N=C/C(Br)=C\S
Product: N/C=C(/Br)C=S
Barrier: 30.9 ± 0.4 kcal/mol
Reaction energy: -8.3 ± 0.4 kcal/mol

Reactant: N=C/C(Br)=C\S
Product: N=CC(Br)C=S
Barrier: 60.3 ± 0.4 kcal/mol
Reaction energy: 4.4 ± 0.4 kcal/mol

Reactant: C[C@@]12OC[C@@H]1[C@@H]2N=O
Product: C=C1OCC1/C=N/O
Barrier: 31.1 ± 0.6 kcal/mol
Reaction energy: -28.5 ± 0.6 kcal/mol

Reactant: C[C@@]12OC[C@@H]1[C@@H]2N=O
Product: C[C@@]12OC[C@@H]1/C2=N/O
Barrier: 60.5 ± 0.6 kcal/mol
Reaction energy: -0.9 ± 0.6 kcal/mol

Reactant: C1SO[C@@H]2O[C@H]12.C=C1CCC1
Product: CC1([C@]23OSC[C@H]2O3)CCC1
Barrier: 81.6 ± 0.8 kcal/mol
Reaction energy: -33.5 ± 0.8 kcal/mol

Reactant: C#CC(C)(N)/C(=C/Cl)C(=O)Cl
Product: C#CC(C)=N.O=C(Cl)/C=C\Cl
Barrier: 63.0 ± 0.8 kcal/mol
Reaction energy: 14.7 ± 0.8 kcal/mol

Reactant: C#CC(C)(N)/C(=C/Cl)C(=O)Cl
Product: C#CC(=C)N.OC(Cl)=C=CCl
Barrier: 65.1 ± 0.8 kcal/mol
Reaction energy: 52.3 ± 0.8 kcal/mol

Reactant: C#CC(C)(N)/C(=C/Cl)C(=O)Cl
Product: C=C1NC1(C)/C(=C/Cl)C(=O)Cl
Barrier: 86.1 ± 0.8 kcal/mol
Reaction energy: 1.4 ± 0.8 kcal/mol

Reactant: C#CC(C)(N)/C(=C/Cl)C(=O)Cl
Product: C[C@@]1(N)[C@@]23C=[O+][C-](Cl)[C@@]12[C@@H]3Cl
Barrier: 90.7 ± 2.2 kcal/mol
Reaction energy: 68.7 ± 2.1 kcal/mol

Reactant: CNCOCC(C)OC
Product: C=NC.COC(C)CO
Barrier: 54.7 ± 0.7 kcal/mol
Reaction energy: 12.3 ± 0.6 kcal/mol

Reactant: CNCOCC(C)OC
Product: C=CCOCNC.CO
Barrier: 71.8 ± 0.6 kcal/mol
Reaction energy: 20.3 ± 0.6 kcal/mol